Computed activation energies (gas phase, electronic energies; relative to separate molecules; from a machine-learned potential)

product, barrier (kJ/mol)

From CN.CN(C)/C=C/CC#N
CNC(=N)C/C=C/N(C)C	220 ± 3
C[C@H](CC#N)[C@H](N)N(C)C	348 ± 3

---

From Br.O=C=CF
O=C(Br)CF	57 ± 2
FCBr.[C-]#[O+]	95 ± 2
O/C(Br)=C\F	144 ± 2
F.O=C=CBr	242 ± 9

---

From F.O=C=CO
C=O.F.[C-]#[O+]	95 ± 2
O=C(F)CO	98 ± 1
O/C=C(\O)F	150 ± 1

---

From CC(C)C1(F)CCN1
CC(C)C1=NCC1.F	163 ± 2
CC(C)C1=CCN1.F	175 ± 2